Easiest calculated reactions found for C=C=CN, by partner (electronic energies, gas phase; reactants and products apart; closed-shell steps only)

phosphaethene: C=C(C=N)PC, barrier 7 ± 2 kJ/mol, ΔE -203 ± 2 kJ/mol
cyclopentadiene: C=C1[C@H]2C=C[C@H](C2)[C@H]1N, barrier 66 ± 3 kJ/mol, ΔE -165 ± 3 kJ/mol
methylenetrimethylphosphorane: CP1(C)(C)CC(=CN)C1, barrier 70 ± 3 kJ/mol, ΔE -106 ± 3 kJ/mol
formic acid: C=C(C=N)C(O)O, barrier 79 ± 2 kJ/mol, ΔE -87 ± 2 kJ/mol
vinyl alcohol: C=CC=N.C=CO, barrier 83 ± 3 kJ/mol, ΔE -77 ± 2 kJ/mol
pyrrole: N/C=C1\C[C@H]2C=C[C@@H]1N2, barrier 96 ± 3 kJ/mol, ΔE -77 ± 3 kJ/mol
ethanol: C=CC(N)OCC, barrier 155 ± 2 kJ/mol, ΔE -132 ± 2 kJ/mol
dimethylamine: C=[C-]C(N)[NH+](C)C, barrier 161 ± 2 kJ/mol, ΔE +110 ± 2 kJ/mol
water: C=CC(N)O, barrier 167 ± 1 kJ/mol, ΔE -115 ± 1 kJ/mol
trimethylphosphine: CC(C=N)=P(C)(C)C, barrier 274 ± 3 kJ/mol, ΔE -113 ± 2 kJ/mol